Lowest calculated barriers found (gas phase, electronic energies; reactants and products apart; closed-shell steps only)

reaction, barrier, reaction energy (kcal/mol)
CC(C)=NP(C)C -> C.C=C(C)/N=P/C | 69.8 ± 0.5 | 28.3 ± 0.5
CC(C)=NP(C)C -> CC1CN1P(C)C | 81.6 ± 2.1 | 19.0 ± 0.5
CC(C)=NP(C)C -> C.C=C=NP(C)C | 100.7 ± 0.5 | 26.7 ± 0.5
CC(C)N(C)C(N)CCl -> CNC(C)C.N=CCCl | 50.5 ± 0.6 | 16.3 ± 0.6
CC(C)N(C)C(N)CCl -> CC(C)[NH+](C)C(N)[CH-]Cl | 58.2 ± 0.6 | 53.9 ± 0.6
CC(C)N(C)C(N)CCl -> CCCN(C)C(N)CCl | 114.4 ± 0.8 | -0.3 ± 0.6
ONC1=N[C@@H]2O[C@H]12 -> [O-]/C=C/[N+]#CNO | 12.2 ± 0.6 | -20.5 ± 0.5
ONC1=N[C@@H]2O[C@H]12 -> O=CC1N=C1NO | 27.1 ± 0.6 | -24.3 ± 0.5
ONC1=N[C@@H]2O[C@H]12 -> ONc1cocn1 | 29.2 ± 0.5 | -61.3 ± 0.5
C=C(N)PC=O.NOC1=CCS1 -> N=C(C[C@@H]1CS[C@H]1ON)PC=O | 31.8 ± 0.8 | -27.8 ± 0.8
C=C(N)PC=O.NOC1=CCS1 -> C=C(N)P[C@@H](O)[C@@]1(ON)C=CS1 | 41.3 ± 0.9 | -15.2 ± 0.8
[S-]c1c[n+]#co1 -> [C-]#[N+]C1SC1=O | 17.8 ± 2.0 | -27.8 ± 2.1
[S-]c1c[n+]#co1 -> C#N.[C-]#[O+].[C-]#[S+] | 23.4 ± 2.1 | -13.6 ± 2.1
CCOCCC(=N)O -> CCOCCC(N)=O | 35.2 ± 0.6 | -11.2 ± 0.6
CCOCCC(=N)O -> CCOCCC#N.O | 65.4 ± 0.6 | 8.8 ± 0.6
CCOCCC(=N)O -> C=C.N=C(O)CCO | 71.5 ± 0.6 | 17.9 ± 0.6
CCOCCC(=N)O -> CCOCC.N=C=O | 85.8 ± 0.6 | 3.8 ± 0.6
CCOCCC(=N)O -> CCOCC.N#CO | 109.0 ± 0.6 | 28.4 ± 0.6
CCOCCC(=N)O -> CCOCC/C=N\O | 129.0 ± 0.6 | 40.6 ± 0.6